Calculated reaction energies (gas phase, no zero-point energy; reactants and products apart; ±3 kJ/mol)

Reactions of COC1CNC=C1C

| product | reaction energy (kJ/mol) | kind |
|---|---|---|
| C=O.CC1=CCNC1 | 60 | loss of formaldehyde |
| CC1=CCN=C1.CO | 23 | loss of methanol |
| CO[C@H]1CN[C][C@H]1C | 122 | [1,2] hydrogen shift |
| CO[C@H]1C[C@@]1(C)C=N | 59 | [1,3] shift of a group |
| CO/C(C)=C(\C)C=N | 12 |  |

* * *

Reactions of C=C(N)C(F)(C#N)/C=C\O

| product | reaction energy (kJ/mol) | kind |
|---|---|---|
| C=C(N)/C(C#N)=C/C=O.F | -18 | loss of hydrogen fluoride |
| C[C@]1(N)[C@H](C=O)[C@@]1(F)C#N | 18 |  |
| C[C@]1(N)[C@H](C=O)[C@]1(F)C#N | 18 |  |
| C=C(N)[C@]1(F)C(=N)[C@@H]1C=O | 123 |  |
| C=C(N)C1(F)C=COC1=N | -20 |  |
| C=C1N[C@H](O)C[C@]1(F)C#N | -62 |  |
| C#CN.N#C/C(F)=C\CO | 199 |  |

* * *

Reactions of CC(=O)/[O+]=C(/C)CC1=CCC1

| product | reaction energy (kJ/mol) | kind |
|---|---|---|
| CC1=[O+][C@](C)(O)[C@@]2(C=CC2)C1 | -64 |  |

* * *

Reactions of C[C@@H]1[C@@H](N)BCN[C@H]1O

| product | reaction energy (kJ/mol) | kind |
|---|---|---|
| C[C@@]1(C=[NH2+])[BH2-]CN[C@H]1O | 59 |  |
| C[C@H]1C=NCB[C@@H]1N.O | 63 | loss of water |
| C=[NH+][BH-]1C(N)C(C)C1O | 69 |  |
| CCC(N)BCNC=O | -10 |  |

* * *

Reactions of CCC#C[C@](C)(O[SiH3])[C@H](C)S

| product | reaction energy (kJ/mol) | kind |
|---|---|---|
| CCC=C=C(C)C(C)S.O=[SiH2] | 114 |  |
| CC[C@H]1S[C@@H](C)[C@@]2(C)O[C@@]12[SiH3] | 5 |  |
| C=C(C#CCC)C(C)S.O[SiH3] | 57 |  |
| C=CC(C)(C#CCC)O[SiH3].S | 98 | loss of hydrogen sulfide |
| C.CCC#CC(C)(C=S)O[SiH3] | 94 | loss of methane |

* * *

Reactions of BrC1=C2SC12.CS[C@H]1C[C@H]1N

| product | reaction energy (kJ/mol) | kind |
|---|---|---|
| CS[C@H]1C[C@H]1[NH2+]C1=C(Br)[CH-]S1 | -128 |  |
| C=CSC.N/C=C1\SC=C1Br | -294 |  |
| CSC1CC(N)[S+]2[C-]=C(Br)C12 | -230 |  |
| CS[C@@H]1[C@H](N)[C@@H]1[C@H]1SC=C1Br | -340 |  |
| CS[C@H]1C[C@H]1N[C@H](Br)[C@H]1[C]S1 | -151 |  |

* * *

Reactions of C=C1CBN1.N#COCC=N

| product | reaction energy (kJ/mol) | kind |
|---|---|---|
| C=C1CC(COC#N)NBN1 | -315 |  |
| C=C1C[BH-](OC#N)[NH+]1CC=N | -156 |  |
| C=C(CC#N)NBOCC=N | -316 |  |

* * *

Reactions of C=C/C(CC)=C(\O)SCC

| product | reaction energy (kJ/mol) | kind |
|---|---|---|
| C/C=C(/CC)C(=O)SCC | -71 | [1,5] hydrogen shift |